Calculated relative energies of isomers, kcal/mol (gas phase, no zero-point energy; best shapes found; ±0.6 kcal/mol)

| isomer | energy |
|---|---|
| O=C1C/C(=C/O)C(=O)O1 | 0.0 |
| O=CC1CC(=O)OC1=O | 3.0 |
| O=CC1=C(O)OC(=O)C1 | 9.7 |
| O=C=C(C=O)CC(=O)O | 18.6 |
| O=CC1C=C(O)OC1=O | 25.1 |
| O=C=CC(C=O)C(=O)O | 28.1 |

---

| isomer | energy |
|---|---|
| O=C1CC(B(O)O)C(=O)O1 | 0.0 |
| O=C1CC=C(OB(O)O)O1 | 1.0 |
| O=C1CC(C(=O)O)B(O)O1 | 2.1 |
| O=C1CC(B(O)O)=C(O)O1 | 14.2 |
| O=C1O[C@@]2(O)C[C@@H]1B(O)O2 | 19.4 |
| O=C=CC(B(O)O)C(=O)O | 27.1 |